Easiest calculated reactions found for N#CC(F)(F)F, by partner (gas phase, electronic energies; relative to separate molecules; closed-shell steps only; from a machine-learned potential, ±0.7 kcal/mol)

| partner | products | barrier (kcal/mol) | reaction energy (kcal/mol) |
|---|---|---|---|
| vinyl alcohol | N=C(CC=O)C(F)(F)F | 16.6 | -25.6 |
| ozone | FC(F)(F)C1=NOOO1 | 17.4 | -20.4 |
| 1,3-butadiene | FC(F)(F)C1=NCC=CC1 | 20.4 | -35.4 |
| imidazole | FC(F)(F)C1=N[C@H]2C=N[C@@H]1N2 | 28.5 | +13.8 |
| phosphaethene | C=PC(=N)C(F)(F)F | 31.5 | -19.0 |
| methylamine | CNC(=N)C(F)(F)F | 38.5 | -27.0 |
| hydrogen bromide | N=C(Br)C(F)(F)F | 41.5 | -11.8 |
| methanethiol | CSC(=N)C(F)(F)F | 45.5 | -20.7 |
| trimethylamine | CN(C)CC(=N)C(F)(F)F | 58.0 | -20.6 |
| trimethylphosphine | C/N=C(\P(C)C)C(F)(F)F | 64.2 | -8.7 |